Calculated reaction path (electronic energies, gas phase; ±0.7 kcal/mol)

COCC#CN(N)C(C)Br → C=C=CN(N)C(C)Br.C=O (loss of formaldehyde)

Reactant (Å):
C -0.67 -0.81 -2.82
O -1.88 -0.18 -2.47
C -2.31 -0.53 -1.17
C -1.42 -0.08 -0.11
C -0.68 0.26 0.79
N 0.12 0.66 1.81
N 0.38 2.06 1.89
C 1.34 -0.10 2.02
C 2.24 -0.19 0.81
Br 0.86 -1.89 2.62
H -0.46 -0.53 -3.86
H -0.75 -1.89 -2.75
H 0.15 -0.47 -2.19
H -2.41 -1.62 -1.10
H -3.29 -0.09 -1.05
H 0.42 2.44 0.95
H -0.42 2.48 2.35
H 1.83 0.37 2.87
H 3.14 -0.75 1.05
H 1.72 -0.68 -0.01
H 2.52 0.82 0.51

Transition state (Å), 48.8 kcal/mol above it:
C -0.56 -0.69 -1.96
O -1.84 -0.76 -2.10
C -2.90 -0.37 -0.57
C -2.01 -0.03 0.41
C -0.74 0.08 0.52
N 0.25 0.52 1.37
N 0.58 1.90 1.27
C 1.47 -0.26 1.47
C 2.34 -0.29 0.23
Br 1.01 -2.07 1.99
H -0.04 0.13 -2.48
H -0.00 -1.63 -1.88
H -0.33 -0.27 -0.69
H -3.39 -1.33 -0.52
H -3.47 0.42 -1.04
H 0.58 2.19 0.30
H -0.16 2.41 1.74
H 2.02 0.16 2.31
H 3.27 -0.81 0.44
H 1.84 -0.80 -0.59
H 2.58 0.73 -0.07

Product (Å), at +6.5 kcal/mol:
C -0.65 -2.21 -2.11
O -1.75 -2.45 -2.53
C -2.89 -0.24 -0.25
C -1.72 0.32 -0.07
C -0.55 0.89 0.04
N 0.19 0.90 1.27
N 0.69 2.20 1.59
C 1.31 -0.02 1.32
C 2.22 -0.06 0.12
Br 0.62 -1.83 1.64
H 0.14 -1.80 -2.76
H -0.38 -2.38 -1.06
H -0.12 1.42 -0.81
H -2.97 -1.26 -0.60
H -3.80 0.31 -0.06
H 0.97 2.69 0.74
H -0.08 2.71 1.99
H 1.85 0.22 2.23
H 3.06 -0.73 0.29
H 1.69 -0.39 -0.77
H 2.62 0.95 -0.06

Changing bonds at start, saddle and product (Å; atoms numbered as listed): C1–H13 1.09, 1.35, 3.89; O2–C3 1.41, 1.90, 3.37; C5–H13 3.17, 1.33, 1.09


CC1C2=C(OCS2)P1C → C/C=C1\SCO\C1=P\C (ring opening)

Reactant (Å):
C 1.64 -1.28 -0.70
C 0.31 -1.33 0.03
C -0.82 -0.51 -0.52
C -1.07 0.38 0.44
O -2.20 1.13 0.37
C -2.64 1.05 -1.00
S -2.12 -0.57 -1.72
P 0.08 -0.34 1.65
C 1.49 0.84 1.68
H 1.92 -0.25 -0.92
H 2.43 -1.74 -0.12
H 1.57 -1.81 -1.65
H 0.02 -2.37 0.22
H -2.15 1.85 -1.57
H -3.72 1.15 -1.02
H 2.38 0.32 2.04
H 1.70 1.29 0.70
H 1.26 1.64 2.39

Transition state (Å), 30.8 kcal/mol above it:
C 1.45 -1.62 -1.02
C 0.35 -1.36 -0.05
C -0.71 -0.45 -0.30
C -1.15 0.23 0.79
O -2.36 0.86 0.67
C -2.53 1.18 -0.71
S -1.67 -0.09 -1.73
P 0.00 0.13 2.14
C 1.51 0.97 1.45
H 1.75 -0.71 -1.54
H 2.32 -2.05 -0.52
H 1.13 -2.34 -1.78
H 0.19 -2.09 0.73
H -2.07 2.15 -0.90
H -3.58 1.20 -0.94
H 2.40 0.40 1.72
H 1.47 1.09 0.37
H 1.58 1.96 1.92

Product (Å), at -4.0 kcal/mol:
C 1.24 -1.40 -1.82
C 0.80 -0.83 -0.51
C -0.36 -0.18 -0.36
C -0.96 0.39 0.85
O -2.32 0.55 0.69
C -2.61 0.93 -0.63
S -1.49 -0.01 -1.71
P -0.38 0.93 2.35
C 1.43 0.55 2.29
H 1.50 -0.61 -2.53
H 2.10 -2.05 -1.71
H 0.43 -1.98 -2.28
H 1.43 -0.99 0.35
H -2.43 2.00 -0.76
H -3.65 0.69 -0.85
H 1.63 -0.51 2.45
H 1.88 0.87 1.36
H 1.88 1.10 3.11

Bond lengths, start to saddle to product (Å; atoms in order): C2–P8 1.91, 2.67, 3.56